Computed reactions, easiest found (gas phase, no zero-point energy; products apart; ±2 kJ/mol)

Reactant: CNC(O)C1(C)CC1
Product: CC1(C=O)CC1.CN
Reaction energy: +44 kJ/mol
Barrier: 153 kJ/mol

Reactant: CNC(O)C1(C)CC1
Product: C/N=C/C1(C)CC1.O
Reaction energy: +38 kJ/mol
Barrier: 212 kJ/mol

Reactant: CNC(O)C1(C)CC1
Product: CN/C=C(/C)CCO
Reaction energy: -14 kJ/mol
Barrier: 330 kJ/mol

Reactant: CNC(O)C1(C)CC1
Product: C/N=C/O.CC1CC1
Reaction energy: +50 kJ/mol
Barrier: 403 kJ/mol